Calculated reactions (gas phase, electronic energies; relative to separate molecules; closed-shell steps only; machine-learned potential)

reaction, barrier (kcal/mol)
O=C1CSCC2C=CN12>>O=C1CSC/C=C\C=N\1  36 ± 1
O=C1CSCC2C=CN12>>O/C1=N/C=C\C=C/SC1  57 ± 1
O=C1CSCC2C=CN12>>O\C1=N/C=C\C=C\SC1  60 ± 1
O=C1CSCC2C=CN12>>OC1=CSCC2C=CN12  64 ± 1
O=C1CSCC2C=CN12>>O=C1CSCC2C[C]N12  71 ± 1
O=C1CSCC2C=CN12>>[O-]C1=CSCC2C=C[NH+]12  79 ± 1
O=C1CSCC2C=CN12>>O=CCSCC1=CC=N1  87 ± 1
O=C1CSCC2C=CN12>>C#C.O=C1CSCC=N1  91 ± 1
CC(C)/C=C(\O)C(C)F>>C.C/C=C/C(=O)C(C)F  63 ± 1
CC(C)/C=C(\O)C(C)F>>CC(C)CC(=O)C(C)F  64 ± 1
CC(C)/C=C(\O)C(C)F>>C.C/C=C\C(=O)C(C)F  66 ± 1
CC(C)/C=C(\O)C(C)F>>CC(F)=C=CC(C)C.O  91 ± 1
CC(C)/C=C(\O)C(C)F>>CC(C)C=C=O.CCF  99 ± 1
C[C@H]1C(C)(C)[C@]1(C)Br>>C/C=C(\C)C(C)(C)Br  38 ± 1
C[C@H]1C(C)(C)[C@]1(C)Br>>Br.C=C1C(C)C1(C)C  57 ± 1
C[C@H]1C(C)(C)[C@]1(C)Br>>CC1(C)C(Br)C1(C)C  85 ± 1
CO/C(CON)=N/N=S>>COC1(CON)N=NS1  12 ± 2
CO/C(CON)=N/N=S>>COC1=NNSNOC1  38 ± 2
CO/C(CON)=N/N=S>>C=C(/N=N\SON)OC  40 ± 2
CO/C(CON)=N/N=S>>COC(=C/ON)/N=[NH+]/[S-]  46 ± 2
C=C=NCC1=CCC1=O>>C=C1C(=O)CC1CC#N  21 ± 1
C=C=NCC1=CCC1=O>>CC#[N+][CH-]C1=CCC1=O  62 ± 1
C=C=NCC1=CCC1=O>>C=C=N/C=C1\[C@H]2C[C@@]12O  66 ± 1
C=C=NCC1=CCC1=O>>C=CN1CC12C=CC2=O  66 ± 1
C=C=NCC1=CCC1=O>>C=C=N/C=C1/[C@H]2C[C@@]12O  69 ± 1
C=C=NCC1=CCC1=O>>C=C=NCC1=CC=C1O  95 ± 1
C=CSCBr.OC/C=N/O>>C[C@H](SCBr)[C@@H](CO)N=O  37 ± 1